Calculated reactions (gas phase, no zero-point energy; closed-shell steps only; machine-learned potential)

reactant: C/C=C(/C(=O)[CH:2]=[S:3])[CH3:1]
product: C/C=C1/C(=O)[CH2:2][S:3][CH2:1]1
bonds: broken C1–H4; formed C1–S3, C2–H4
barrier: 55.3 ± 2.1 kcal/mol
reaction energy: -19.7 ± 0.6 kcal/mol

reactant: C/C=C(\C)C(=[O:1])[CH:2]=S
product: C/C=C(\C)C([OH:1])=[C:2]=S
bonds: broken C2–H3; formed O1–H3
barrier: 62.2 ± 2.1 kcal/mol
reaction energy: 14.5 ± 0.6 kcal/mol

reactant: C/C(=C\[CH3:1])C(C=S)=[O:2]
product: C/C(C=[CH2:1])=C(/C=S)[OH:2]
bonds: broken C1–H3; formed O2–H3
barrier: 79.9 ± 0.6 kcal/mol
reaction energy: -3.2 ± 0.6 kcal/mol